Loss of methanol: 12 computed examples (gas phase, electronic energies; closed-shell steps only; ±0.6 kcal/mol)

(barrier; kcal/mol)
CO[C@@H](Cl)[C@@H](C[SiH3])[C@H]1C=C1C → CC1=CC1/C(=C\Cl)C[SiH3].CO: 84
C=C[C@@H](F)C[C@@H](C)OC → C=CCC(F)C=C.CO: 72
COCC(=O)O[O-] → CO.[O-]C1=COO1: 37
CC/C(O)=[O+]\C → CCC#[O+].CO: 48
COC(C)(Br)NS → C=C(Br)NS.CO: 74
COCCC#N → C=CC#N.CO: 62
C=CC(O)(P)OC → C=CC(=O)P.CO: 43
COC(N)(CO)CS → CO.N=C(CO)CS: 53
COC(N)(F)C#CN → CO.N=C=C=C(N)F: 58
CON1CC=C(C)C1 → CC1=CC=NC1.CO: 54
CON1CC=C(C)C1 → CC1=CCN=C1.CO: 53
CC/C(=C/F)C(C)OC → C=C/C(=C\F)CC.CO: 69